Calculated reactions, lowest barriers found (gas phase, no zero-point energy; relative to separate molecules; products apart, ions in contact; closed-shell steps only)

CC#CC1[BH2-][SH+]1.Cc1nc(P)co1
→ CC#CC1[BH2-][S+]1C1(P)COC(C)=N1: barrier 37 ± 1 kcal/mol, ΔE = -8 ± 1 kcal/mol
→ CC(=C=C1[BH2-][SH+]1)C1(P)COC(C)=N1: barrier 42 ± 1 kcal/mol, ΔE = -7 ± 1 kcal/mol

CNC(=S)C(Cl)PCCl
→ C/N=C(S)/C=P/CCl.Cl: barrier 41 ± 1 kcal/mol, ΔE = 31 ± 1 kcal/mol
→ CN/C(S)=C\Cl.P=CCl: barrier 51 ± 1 kcal/mol, ΔE = 48 ± 1 kcal/mol
→ CN/C(S)=C(\Cl)PCCl: barrier 53 ± 1 kcal/mol, ΔE = 17 ± 1 kcal/mol
→ C=PC(Cl)C(=S)NC.Cl: barrier 57 ± 1 kcal/mol, ΔE = 18 ± 1 kcal/mol
→ CNC(=S)C(CCl)PCl: barrier 59 ± 1 kcal/mol, ΔE = -16 ± 1 kcal/mol
→ CN=C=S.ClCPCCl: barrier 92 ± 1 kcal/mol, ΔE = 19 ± 1 kcal/mol

CCC#COC(C)(C)N
→ CC(C)=N.CCC=C=O: barrier 17 ± 1 kcal/mol, ΔE = -11 ± 1 kcal/mol
→ CC(C)=N.CCC#CO: barrier 30 ± 1 kcal/mol, ΔE = 19 ± 1 kcal/mol
→ CCC(=C=O)C(C)(C)N: barrier 31 ± 1 kcal/mol, ΔE = -27 ± 1 kcal/mol

[NH2+]=NO[SiH2][C@H]1CC=C([O-])[C@H]1Br
→ N=NO[SiH2][C@H]1CCC(=O)[C@H]1Br: barrier 10 ± 2 kcal/mol, ΔE = -53 ± 1 kcal/mol

C=NCC(=N)C(O)CCN
→ C=CC(O)C(=N)CN=C.N: barrier 65 ± 1 kcal/mol, ΔE = 16 ± 1 kcal/mol
→ C=NCC(=N)C=O.CCN: barrier 96 ± 1 kcal/mol, ΔE = 19 ± 1 kcal/mol
→ C=NC.N#CC(O)CCN: barrier 100 ± 1 kcal/mol, ΔE = 13 ± 1 kcal/mol
→ C=NCC=N.NCCC=O: barrier 102 ± 1 kcal/mol, ΔE = 21 ± 1 kcal/mol
→ C=N.C=NCC(=N)C(C)O: barrier 111 ± 1 kcal/mol, ΔE = 22 ± 1 kcal/mol

B[C@]1(C)N/C(=C/NC)O[C@H]1C
→ [BH3-]CC1=[NH+]/C(=C/NC)OC1C: barrier 25 ± 1 kcal/mol, ΔE = 8 ± 1 kcal/mol
→ B[C@](C)(N=C=CNC)[C@H](C)O: barrier 76 ± 1 kcal/mol, ΔE = 20 ± 1 kcal/mol

ClCC1=[PH]2N3CCC132
→ P=C(CCl)C1=NCC1: barrier 17 ± 1 kcal/mol, ΔE = -14 ± 1 kcal/mol
→ ClCC1P=[N+]2CC[C-]12: barrier 41 ± 1 kcal/mol, ΔE = 13 ± 1 kcal/mol

C=C(SC)SC1=COC1
→ C=C(C=O)SC(=C)SC: barrier 26 ± 1 kcal/mol, ΔE = -26 ± 1 kcal/mol
→ C/[S+]=C1/CC/C(=C\[O-])S1: barrier 38 ± 1 kcal/mol, ΔE = -22 ± 1 kcal/mol
→ C#CSC.S=C1COC1: barrier 62 ± 1 kcal/mol, ΔE = 34 ± 1 kcal/mol
→ C=C=[S+]C.[S-]C1=COC1: barrier 70 ± 2 kcal/mol, ΔE = 66 ± 2 kcal/mol